Computed reactions, easiest found (gas phase, electronic energies; products apart; ±0.6 kcal/mol)

CO[C@H]1C[C@H](F)CC=N1

| product | barrier (kcal/mol) | reaction energy (kcal/mol) |
|---|---|---|
| C=O.FC1CC=NCC1 | 52.6 | 14.6 |
| CO.FC1C=CN=CC1 | 55.5 | 20.3 |